Calculated reactions, lowest barriers found (electronic energies, gas phase; products apart; closed-shell steps only; ±0.7 kcal/mol)

NN1C(=O)CC(=O)NC1=O
1. NN1C(=O)CC(O)=NC1=O; ΔE +13 kcal/mol, barrier 47 kcal/mol
2. NN1C(=O)CC(=O)N=C1O; ΔE +19 kcal/mol, barrier 49 kcal/mol
3. Nn1c(=O)cc(O)[nH]c1=O; ΔE +8 kcal/mol, barrier 65 kcal/mol
4. N/N=C(\O)NC(=O)C=C=O; ΔE +45 kcal/mol, barrier 84 kcal/mol
5. NNC(=O)CC(=O)N=C=O; ΔE +20 kcal/mol, barrier 85 kcal/mol
6. CC(=O)N(N)C(=O)N=C=O; ΔE +19 kcal/mol, barrier 113 kcal/mol
O=C1CC(=O)N([SiH3])C(=O)N1
1. O=C1CC(=O)N([SiH3])C(O)=N1; ΔE +18 kcal/mol, barrier 47 kcal/mol
2. O=C1CC(O)=NC(=O)N1[SiH3]; ΔE +14 kcal/mol, barrier 48 kcal/mol
3. NC(=O)N([SiH3])C(=O)C=C=O; ΔE +26 kcal/mol, barrier 73 kcal/mol
4. O=C=NC(=O)CC(=O)N[SiH3]; ΔE +21 kcal/mol, barrier 88 kcal/mol
5. O=C=NC(=O)C/C(O)=N/[SiH3]; ΔE +36 kcal/mol, barrier 94 kcal/mol
6. CC(=O)N([SiH3])C(=O)N=C=O; ΔE +19 kcal/mol, barrier 113 kcal/mol
O=C1CC(=O)N(O)C(=O)N1
1. O=C1CC(O)=NC(=O)N1O; ΔE +13 kcal/mol, barrier 47 kcal/mol
2. O=C1CC(=O)N(O)C(O)=N1; ΔE +19 kcal/mol, barrier 50 kcal/mol
3. O=c1cc(O)[nH]c(=O)n1O; ΔE +8 kcal/mol, barrier 64 kcal/mol
4. O=c1cc(O)n(O)c(=O)[nH]1; ΔE +8 kcal/mol, barrier 68 kcal/mol
5. O=C1C=C([O-])NC(=O)[NH+]1O; ΔE +34 kcal/mol, barrier 71 kcal/mol
6. O=C=CC(=O)N/C(O)=N/O; ΔE +41 kcal/mol, barrier 82 kcal/mol
7. O=C=NC(=O)CC(=O)NO; ΔE +19 kcal/mol, barrier 82 kcal/mol
O=C1CC(=O)N(OC(F)(F)F)C(=O)N1
1. O=C1CC(O)=NC(=O)N1OC(F)(F)F; ΔE +13 kcal/mol, barrier 47 kcal/mol
2. O=C1CC(=O)N(OC(F)(F)F)C(O)=N1; ΔE +19 kcal/mol, barrier 50 kcal/mol
3. O=c1cc(O)[nH]c(=O)n1OC(F)(F)F; ΔE +9 kcal/mol, barrier 66 kcal/mol
4. O=C=CC(=O)NC(=O)NOC(F)(F)F; ΔE +32 kcal/mol, barrier 69 kcal/mol
5. NC(=O)N(OC(F)(F)F)C(=O)C=C=O; ΔE +25 kcal/mol, barrier 75 kcal/mol
6. O=C=NC(=O)C/C(O)=N/OC(F)(F)F; ΔE +17 kcal/mol, barrier 77 kcal/mol
O=C1CC(=O)N(Br)C(=O)N1
1. O=C1CC(O)=NC(=O)N1Br; ΔE +13 kcal/mol, barrier 47 kcal/mol
2. O=C1CC(=O)N(Br)C(O)=N1; ΔE +19 kcal/mol, barrier 49 kcal/mol
3. O=c1cc(O)n(Br)c(=O)[nH]1; ΔE +11 kcal/mol, barrier 65 kcal/mol
4. O=c1cc(O)[nH]c(=O)n1Br; ΔE +9 kcal/mol, barrier 65 kcal/mol
5. O=C=CC(=O)NC(=O)NBr; ΔE +34 kcal/mol, barrier 70 kcal/mol
6. NC(=O)N(Br)C(=O)C=C=O; ΔE +28 kcal/mol, barrier 74 kcal/mol
7. O=C=NC(=O)C/C(O)=N/Br; ΔE +22 kcal/mol, barrier 81 kcal/mol
8. CC(=O)N(Br)C(=O)N=C=O; ΔE +19 kcal/mol, barrier 112 kcal/mol
O=C1CC(=O)N(CCO)C(=O)N1
1. O=C1CC2(O)OCCN2C(=O)N1; ΔE +6 kcal/mol, barrier 47 kcal/mol
2. C=CO.O=C1CC(O)=NC(=O)N1; ΔE +32 kcal/mol, barrier 68 kcal/mol
3. O=C1CC(=O)NC(=O)OCCN1; ΔE +18 kcal/mol, barrier 75 kcal/mol
4. O=C=NC(=O)CC(=O)NCCO; ΔE +26 kcal/mol, barrier 88 kcal/mol
5. O=C=CC(=O)N/C(O)=N/CCO; ΔE +53 kcal/mol, barrier 93 kcal/mol